Isomers by computed energy, kJ/mol (electronic energies, gas phase; best shapes found; ±3 kJ/mol)

CCC(C)C(=C=N)O[SiH3]  0
CCC(C)([SiH3])C(O)=C=N  103
CC[C@@](C)([SiH3])[C@@]1(O)C=N1  133
CCC1([SiH3])C[NH2+][C-]=C1O  219

C=C(SN)C(C)(Cl)CC  0
CC/C(C)=C(/CCl)SN  0
CCC(C)C(CCl)=S=N  77

CC(O)(C=O)CN  0
C[C@@]1(O)CN[C@H]1O  60
C[C@@]1(CN)O[C@H]1O  77
CC(O)([C]O)CN  213

NCC1=NCC(Br)=C(N)C1[SiH3]  0
NC[C@@]12C[C@@](N)([SiH2]1)[C@H](Br)C=N2  33
NCC1=NC=C(Br)C(N)([SiH3])C1  40
N=C[C@@H]1C[C@](N)([SiH3])C(Br)=CN1  51
NC[C@@H]1C[C@@]2(N)[SiH2][C@@]2(Br)C=N1  91
NC[C@@H]1C[C@@]2([SiH3])N[C@@]2(Br)C=N1  96
NC[C@@H]1N=C[C@@]2(Br)[C@@H]1[C@@]2(N)[SiH3]  103